Calculated barriers (gas phase, no zero-point energy; closed-shell steps only; ±0.5 kcal/mol)

# CCC(O)([SiH3])ON

| product | barrier (kcal/mol) | kind |
|---|---|---|
| CCC(=O)O.N[SiH3] | 41.9 |  |
| CCC(=O)[SiH3].NO | 47.2 |  |
| CCC(O)[SiH2]ON | 54.4 |  |
| CC.NOC(=O)[SiH3] | 83.6 | loss of ethane |